Computed barriers and reaction energies (gas phase, no zero-point energy; relative to separate molecules; closed-shell steps only)

reactant: C=C(CNCC)[CH:1]1[CH2:2][NH:3]1
product: C=C(CNCC)[CH2:1][CH:2]=[NH:3]
bonds: broken C1–N3, C2–H4; formed C1–H4
reaction energy: -68 ± 3 kJ/mol
barrier: 229 ± 9 kJ/mol

reactant: CCNCC(=[CH2:1])[CH:2]1[CH2:3][NH:4]1
product: CCNC/C([CH3:1])=[CH:2]/[CH:3]=[NH:4]
bonds: broken C2–N4, C3–H5; formed C1–H5
reaction energy: -82 ± 3 kJ/mol
barrier: 264 ± 9 kJ/mol

reactant: C=C(CNCC)[CH:1]1C[NH:2]1
product: C=C(CNCC)[C-:1]1C[NH2+:2]1
bonds: broken C1–H3; formed N2–H3
reaction energy: 177 ± 3 kJ/mol
barrier: 269 ± 3 kJ/mol

reactant: C=C(CNCC)[CH:1]1[CH2:2][NH:3]1
product: C=C(CNCC)/[CH:1]=[N:3]/[CH3:2]
bonds: broken C1–C2, N3–H4; formed C2–H4
reaction energy: -65 ± 3 kJ/mol
barrier: 290 ± 3 kJ/mol

reactant: CC[NH:3]C[C:2](C1CN1)=[CH2:1]
product: CC[N:3]1C[C@:2]1([C@@H]1CN1)[CH3:1]
bonds: broken N3–H4; formed C1–H4, C2–N3
reaction energy: 31 ± 3 kJ/mol
barrier: 298 ± 3 kJ/mol

---

reactant: CC/[C:1](C(C)N)=[CH:2]\C[SH:3]
product: CC[C@@H:1]([C@@H](C)N)[C@H:2]1C[S:3]1
bonds: broken S3–H4; formed C1–H4, C2–S3
reaction energy: -11 ± 3 kJ/mol
barrier: 238 ± 3 kJ/mol

reactant: CC/[C:1](C(C)N)=[CH:2]\C[SH:3]
product: CC[C@H:1]([C@@H](C)N)[C@@H:2]1C[S:3]1
bonds: broken S3–H4; formed C1–H4, C2–S3
reaction energy: -9 ± 3 kJ/mol
barrier: 245 ± 3 kJ/mol

reactant: CC/[C:1](C(C)[NH2:3])=[CH:2]\CS
product: CC[C@:1]1([CH2:2]CS)[C@@H](C)[NH:3]1
bonds: broken N3–H4; formed C1–N3, C2–H4
reaction energy: 45 ± 3 kJ/mol
barrier: 318 ± 3 kJ/mol

---

reactant: C[C@H]1C2(CC2)OC(=[S:2])[C@@H:1]1C
product: CC1C2(CC2)OC([SH:2])=[C:1]1C
bonds: broken C1–H3; formed S2–H3
reaction energy: 54 ± 3 kJ/mol
barrier: 261 ± 3 kJ/mol

reactant: C[C@H]1C(=[S:1])[O:2][C:3]2([C@@H]1C)[CH2:4][CH2:5]2
product: C[C@H]1C(=[O:2])[S:1][CH2:4][C:3](=[CH2:5])[C@@H]1C
bonds: broken O2–C3, C4–C5; formed S1–C4
reaction energy: -73 ± 3 kJ/mol
barrier: 269 ± 3 kJ/mol

reactant: C[C@H:1]1C(=[S:2])OC2(CC2)[C@@H:3]1[CH3:4]
product: C/[CH:1]=C(\OC1([CH:3]=[CH2:4])CC1)[SH:2]
bonds: broken C1–C3, C4–H5; formed S2–H5
reaction energy: 150 ± 3 kJ/mol
barrier: 301 ± 3 kJ/mol

reactant: C[C@H]1C2(CC2)[O:3][C:2](=S)[C@@H:1]1C
product: CC(C1([OH:3])CC1)[C:1](C)=[C:2]=S
bonds: broken C1–H4, C2–O3; formed O3–H4
reaction energy: 104 ± 3 kJ/mol
barrier: 339 ± 3 kJ/mol

---

reactant: CN(C)[CH:4]=[CH2:3].CNO[NH:2]C=[CH2:1]
product: CNO/[N:2]=C/[CH2:1][CH:4](N(C)C)[CH3:3]
bonds: broken N2–H5; formed C1–C4, H5–C3
reaction energy: -133 ± 3 kJ/mol
barrier: 101 ± 3 kJ/mol

reactant: C=CNO[NH:1]C.CN(C)[CH:3]=[CH2:2]
product: C=CNO[N:1](C)[CH:3](N(C)C)[CH3:2]
bonds: broken N1–H4; formed N1–C3, H4–C2
reaction energy: -77 ± 3 kJ/mol
barrier: 176 ± 3 kJ/mol

---

reactant: F[C:2]1=C(CCl)NS1.O=C1C[CH:1]=C1Cl
product: [O-]C1=C(Cl)[C@H:1]([C@@:2]2(F)S[NH+]=C2CCl)C1
bonds: formed C1–C2
reaction energy: 74 ± 10 kJ/mol
barrier: 116 ± 9 kJ/mol

reactant: ClC1=CC[C:2]1=[O:1].F[C:3]1=C(CCl)[NH:4]S1
product: F[C@:3]1([O:1][C@@H:2]2CC=C2Cl)S[N:4]=C1CCl
bonds: broken N4–H5; formed O1–C3, C2–H5
reaction energy: -48 ± 4 kJ/mol
barrier: 193 ± 4 kJ/mol

---

reactant: C/[CH:1]=C\[C@@H:2]1C[C@:3]1(P)[CH3:4]
product: C[CH2:1]/C=[CH:2]\C[C:3](P)=[CH2:4]
bonds: broken C2–C3, C4–H5; formed C1–H5
reaction energy: -13 ± 2 kJ/mol
barrier: 169 ± 3 kJ/mol

reactant: C/[CH:1]=C\[C@H:2]1C[C@:3]1(C)[PH2:4]
product: C[CH2:1]/C=[CH:2]/C[C:3](C)=[PH:4]
bonds: broken C2–C3, P4–H5; formed C1–H5
reaction energy: -29 ± 2 kJ/mol
barrier: 197 ± 2 kJ/mol

reactant: C/C=C\[C@@H:1]1C[C@@:2]1(C)[PH2:3]
product: C/C=C\[CH2:1]C[C:2](C)=[PH:3]
bonds: broken C1–C2, P3–H4; formed C1–H4
reaction energy: -22 ± 2 kJ/mol
barrier: 260 ± 9 kJ/mol

reactant: C[C@@:3]1(P)C[C@H:2]1/C=C\[CH3:1]
product: C[CH:3](P)C/[CH:2]=C/C=[CH2:1]
bonds: broken C1–H4, C2–C3; formed C3–H4
reaction energy: -26 ± 2 kJ/mol
barrier: 260 ± 2 kJ/mol

reactant: C[C@]1(P)[C@H:2](/C=C\[CH3:1])[CH2:3]1
product: CC(P)(/[CH:2]=C/C=[CH2:1])[CH3:3]
bonds: broken C1–H4, C2–C3; formed C3–H4
reaction energy: -34 ± 2 kJ/mol
barrier: 270 ± 2 kJ/mol

reactant: C/C=C\[C@H]1[CH2:1][C@:2]1(C)[PH2:3]
product: C/C=C\C([CH3:1])[C:2](C)=[PH:3]
bonds: broken C1–C2, P3–H4; formed C1–H4
reaction energy: -28 ± 2 kJ/mol
barrier: 299 ± 9 kJ/mol